Computed barriers and reaction energies (electronic energies, gas phase; relative to separate molecules; products apart, ions in contact; machine-learned potential)

CN/C(N)=[CH:4]/Cl.C[NH:1][C:2](C)(Br)[Br:3]>>C/[N:1]=[C:2](\C)Br.CNC(=[NH2+])[CH2:4]Cl.[Br-:3]
broken N1–H5, C2–Br3; formed H5–C4
barrier 0.90 ± 0.04 eV   reaction energy -0.88 ± 0.04 eV

---

CC(=[C:1]=N)[O:2][N:3]1CC1>>CC([C:1](=N)[N:3]1CC1)=[O:2]
broken O2–N3; formed C1–N3
barrier 0.85 ± 0.09 eV   reaction energy -2.95 ± 0.03 eV

CC(=[C:1]=N)[O:2][N:3]1C[CH2:4]1>>C1[N:3]=[CH:4]1.CC([CH:1]=N)=[O:2]
broken O2–N3, C4–H5; formed C1–H5
barrier 1.04 ± 0.02 eV   reaction energy -1.36 ± 0.02 eV